Retro-[2+1] cycloaddition, calculated reaction energy and barrier (gas phase, no zero-point energy; products apart; from a machine-learned potential, ±0.5 kcal/mol)

(reaction energy, barrier; kcal/mol)
N=CC#CCC1CC1=O → C=CCC#CC=N.[C-]#[O+]: -18, 38
CS[C@@]1(O)O[C@@H]1S → CSC(=O)O.[CH]S: 32, 39
C[C@@]1(N)C(=O)[C@@]1(F)[SiH3] → C/C(N)=C(/F)[SiH3].[C-]#[O+]: -32, 23
C=C(F)C1=CC1=O → C#CC(=C)F.[C-]#[O+]: -5, 37